Calculated reactions, lowest barriers found (gas phase, no zero-point energy; closed-shell steps only; from a machine-learned potential, ±2 kJ/mol)

Reactions of CC/C(Cl)=C(/C)N=C=O

| product | barrier (kJ/mol) | reaction energy (kJ/mol) |
|---|---|---|
| C=C(Cl)/C(C)=N\C(C)=O | 299 | 54 |
| CC1=NC(=O)[C@@H](C)[C@H]1Cl | 369 | -26 |
| CC1=NC(=O)CCC1Cl | 378 | -18 |

Reactions of CS/C(C)=C/N=C=O

| product | barrier (kJ/mol) | reaction energy (kJ/mol) |
|---|---|---|
| C=C(/C=N\C=O)SC | 199 | 81 |
| CS[C@@H]1C[C@@H]1N=C=O | 323 | 54 |
| CSC1C=NC(=O)C1 | 351 | -12 |
| CSC1=CN=C(O)C1 | 353 | 5 |
| CC1(/C=N\C=O)CS1 | 358 | 65 |

Reactions of CN1CCCCC1=S

| product | barrier (kJ/mol) | reaction energy (kJ/mol) |
|---|---|---|
| CN1CCCC=C1S | 237 | 73 |
| C/N=C/CCCC=S | 336 | 127 |
| C=CCN(C)C(=C)S | 351 | 176 |
| CN1CC[C@@H]2C[C@@]21S | 355 | 145 |
| C=CCCC(=S)NC | 388 | 62 |
| CN1C[C@@H]2CC[C@@]21S | 428 | 191 |